Lowest calculated barriers found (gas phase, no zero-point energy; products apart; closed-shell steps only; ±0.5 kcal/mol)

Reactions of NC(N)/C=C/SS
1. NC(N)CC=S=S; barrier 55.5 kcal/mol, reaction energy 3.9 kcal/mol
2. N.N=C/C=C/SS; barrier 56.5 kcal/mol, reaction energy 9.5 kcal/mol
3. C=CSS.N=CN; barrier 73.3 kcal/mol, reaction energy 10.0 kcal/mol